[R]C(C=C)N=C=O: calculated barriers for 28 substituents R (gas phase, no zero-point energy; products apart; closed-shell steps only; lowest routes found; from a machine-learned potential, ±0.03 eV)

R = propynyl: C=CC(C#CC)N=C=O → C=C=CC#CC.N#CO

barrier, reaction energy (eV)
R = amino, 2.27, 2.37
R = methoxy, 2.62, 2.41
R = hydroxy, 2.75, 2.43
R = mercapto, 2.82, 2.27
R = trimethylsilyl, 2.85, 2.05
R = vinyl, 2.86, 2.09
R = cyclopropyl, 2.88, 2.30
R = 2-hydroxyethyl, 2.90, 2.26
R = silyl, 2.92, 2.01
R = hydroxymethyl, 2.92, 2.33
R = propynyl, 2.92, 2.10
R = dihydroxyboryl, 2.99, 1.92
R = tert-butyl, 3.00, 2.28
R = isopropyl, 3.01, 2.30
R = ethyl, 3.04, 2.30
R = methyl, 3.05, 2.30
R = chloromethyl, 3.09, 2.29
R = oxiranyl, 3.12, 2.27
R = aminomethyl, 3.14, 2.34
R = fluoromethyl, 3.16, 2.29
R = H, 3.18, 2.25
R = formyl, 3.20, 2.09
R = cyanomethyl, 3.24, 2.29
R = methoxycarbonyl, 3.26, 2.20
R = methoxymethyl, 3.29, 2.36
R = fluoro, 3.34, 2.60
R = trifluoromethyl, 3.40, 2.25
R = difluoromethyl, 3.43, 2.28